Calculated reactions (electronic energies, gas phase; products apart)

O=C[N:2]([CH3:1])[O:3]C(F)=[O:4] → FC(=[O:3])[OH:4].O=C[N:2]=[CH2:1] (fragmentation): broken C1-H5, N2-O3; formed O4-H5; Ea = 41.3 ± 0.6 kcal/mol   energy change -16.3 ± 0.6 kcal/mol

C[N:1]([CH:2]=O)[O:3]C(F)=[O:4] → C[N:1]=[C:2]=O.FC(=[O:3])[OH:4] (fragmentation): broken N1-O3, C2-H5; formed O4-H5; Ea = 55.8 ± 0.6 kcal/mol   energy change -36.4 ± 0.6 kcal/mol

C[N:1]([CH:2]=O)[O:3]C(F)=[O:4] → C[NH:1][C:2](=O)[O:4]C(F)=[O:3] (rearrangement): broken N1-O3, C2-H5; formed N1-H5, C2-O4; Ea = 62.7 ± 0.6 kcal/mol   energy change -48.3 ± 0.6 kcal/mol

O=C(F)O[N:2](C=[O:3])[CH3:1] → O=C(F)O/[N:2]=C/[O:3][CH3:1] ([1,3] shift of a group): broken C1-N2; formed C1-O3; Ea = 67.2 ± 0.6 kcal/mol   energy change 10.2 ± 0.6 kcal/mol

* * *

ClC1=C=[N:3][CH2:2]C1=[O:1] → Cl/C(C#[N:3])=C1\[O:1][CH2:2]1 ([1,5] shift of a group): broken C2-N3; formed O1-C2; Ea = 12.6 ± 2.1 kcal/mol   energy change -24.9 ± 2.1 kcal/mol

O=C1C(Cl)=C=[N:2][CH2:1]1 → [O-]C1=[CH:1][NH+:2]=C=C1Cl ([1,2] hydrogen shift): broken C1-H3; formed N2-H3; Ea = 52.8 ± 2.1 kcal/mol   energy change 2.4 ± 2.1 kcal/mol

O=C1[CH2:1]N=C=[C:2]1Cl → [O-]C1=[CH:1][N+]#C[CH:2]1Cl (hydrogen shift): broken C1-H3; formed C2-H3; Ea = 62.7 ± 2.1 kcal/mol   energy change 6.3 ± 2.1 kcal/mol